Computed reactions, easiest found (gas phase, no zero-point energy; products apart; machine-learned potential)

Reactions of [SiH3]OCC#CC(Br)SBr

| product | barrier (kcal/mol) | reaction energy (kcal/mol) | kind |
|---|---|---|---|
| [SiH3]OCC(Br)=C=CSBr | 43.1 ± 2.1 | -4.7 ± 0.6 | [1,3] shift of a group |
| Br.[SiH3]OC=C=C=CSBr | 45.7 ± 0.7 | 19.0 ± 0.7 | loss of hydrogen bromide |
| [SiH3]OC/C(Br)=C1/SC1Br | 55.4 ± 2.1 | -12.3 ± 0.6 |  |
| Br.[SiH3]OCC#CC(=S)Br | 59.9 ± 2.1 | 12.8 ± 0.7 | loss of hydrogen bromide |

Reactions of CC1=NC(C)(C)NO1

| product | barrier (kcal/mol) | reaction energy (kcal/mol) | kind |
|---|---|---|---|
| CC#N.CC(C)=[NH+][O-] | 38.3 ± 0.6 | 24.4 ± 0.6 | retro-[3+2] cycloaddition |
| CN/C(C)=N\C(C)=O | 59.7 ± 0.6 | -30.1 ± 0.6 |  |
| CC1=[NH+]C(C)(C)[N-]O1 | 69.9 ± 0.6 | 39.3 ± 0.6 | hydrogen shift |
| C=C1NC(C)(C)NO1 | 76.0 ± 0.6 | 16.3 ± 0.6 | [1,3] hydrogen shift |
| C.Cc1noc(C)n1 | 80.3 ± 2.1 | -8.2 ± 0.6 | loss of methane |

Reactions of CC(=O)C1=C(Cl)SC1(N)F

| product | barrier (kcal/mol) | reaction energy (kcal/mol) | kind |
|---|---|---|---|
| CC(=O)/C(C(=S)Cl)=C(/N)F | 14.5 ± 0.7 | -8.2 ± 0.7 | ring opening |
| CC(=O)C1=C(Cl)SC1=N.F | 46.5 ± 0.7 | 10.1 ± 0.7 | loss of hydrogen fluoride |
| CC(=O)C(C(=N)F)C(=S)Cl | 50.1 ± 0.7 | -3.5 ± 0.7 |  |

Reactions of F[B-](F)(F)[N+]#C/C=C/C1CCC1

| product | barrier (kcal/mol) | reaction energy (kcal/mol) | kind |
|---|---|---|---|
| FB(F)/N=C(F)/C=C/C1CCC1 | 40.2 ± 0.8 | 19.1 ± 0.8 | [1,3] shift of a group |